Calculated reaction energies (gas phase, electronic energies; relative to separate molecules; products apart, ions in contact; closed-shell steps only)

reaction, reaction energy (kcal/mol)
ClCC1=CCC=N1>>ClCC1=NCC=C1  -2 ± 1
ClCC1=CCC=N1>>ClCC1=NC=CC1  0 ± 1
CC(N)(F)C(N)=O>>CC(=N)C(N)=O.F  +11 ± 1
CC(N)(F)C(N)=O>>CC(N)(F)C(=N)O  +13 ± 1
CC(N)(F)C(N)=O>>C=C(N)C(N)=O.F  +15 ± 1
CC(N)(F)C(N)=O>>CC(=N)F.N[C]O  +57 ± 1
CC=C=C(F)S.N#C[C@@H]1N[C@H]1S>>C/C=C(\C(=N)[C@@H]1N[C@H]1S)C(F)=S  -40 ± 1
CC=C=C(F)S.N#C[C@@H]1N[C@H]1S>>C=CC(/N=C/[C@@H]1N[C@H]1S)=C(/F)S  -23 ± 1
NCC1OCC/C1=N/S>>NCC1OCC/C1=[NH+]/[S-]  +4 ± 1
NCC1OCC/C1=N/S>>NCC1OCC=C1NS  +5 ± 1
NCC1OCC/C1=N/S>>C=C/C(=N/S)C(O)CN  +10 ± 1
BC1=CCCC1O>>BC1=CCC=C1.O  +8 ± 1
BC1=CCCC1O>>[BH2-]1[O+]2[C@@H]3CCC[C@]132  +12 ± 1
BC1=CCCC1O>>B/C(C=O)=C/CC  +6 ± 1
BC1=CCCC1O>>B[C@@H]1[C@@H]2CC[C@H]1O2  +27 ± 1
COCC(C)(N=S)C(C)=O>>C=C=O.COC/C(C)=N/S  +7 ± 2
COCC(C)(N=S)C(C)=O>>COCC1(C)NSCC1=O  -31 ± 2
COCC(C)(N=S)C(C)=O>>C=C([O-])C(C)(COC)[NH+]=S  +24 ± 2
CC1=COC2=C1C(=O)C2>>Cc1coc(C=C=O)c1  -20 ± 1
CC1=COC2=C1C(=O)C2>>CC1=CO[C@@H]2[C@H]3C(=O)[C@@]123  +20 ± 1
CC1=COC2=C1C(=O)C2>>CC1=COC2=CC(O)=C12  +47 ± 1
CC1=COC2=C1C(=O)C2>>CC1=C2C(=O)C=C2OC1  +10 ± 1
CC1=COC2=C1C(=O)C2>>C=C=COC1=CC(=O)C1  +31 ± 1
CC(=O)/C(C)=N/N1CC(C)C1>>C=C(/N=N/CC(C)C)C(C)=O  +1 ± 1
C=CN(C#CF)OC>>CO[N+]1=CCC(F)=[C-]1  -16 ± 1
C=CN(C#CF)OC>>C=CN=C=CF.C=O  -45 ± 1
C=CN(C#CF)OC>>C/C=N\C#CF.C=O  -31 ± 1
C=CN(C#CF)OC>>C=CN=C=C(F)OC  -58 ± 1
CC(=S)NO.N#CS/C=C\Br>>C/C(=N\O)SC(Br)CSC#N  -22 ± 1
CC(=S)NO.N#CS/C=C\Br>>C=C(NO)SC(=N)S/C=C\Br  +7 ± 1
CC(=S)NO.N#CS/C=C\Br>>CC(=S)NOC(=N)S/C=C\Br  -9 ± 1
CC(=S)NO.N#CS/C=C\Br>>C/C([S-])=N\O.N#C/[S+]=C/CBr  +40 ± 2
N#C/C=C/O.NCOC(=O)F>>N#C[C@@H](C=O)[C@](O)(F)OCN  0 ± 1
N#C/C=C/O.NCOC(=O)F>>N#C/C=C/OC(O)(F)OCN  +2 ± 1
CCC/C(CC)=C(\O)PC>>CCC[C@@]1(CC)[C@@H](O)P1C  +4 ± 1
CCC/C(CC)=C(\O)PC>>CCCC(=C=PC)CC.O  +19 ± 1
CCC/C(CC)=C(\O)PC>>C=C.C=C(CC)C(O)PC  +30 ± 1
CCC/C(CC)=C(\O)PC>>C=C(CC)C(=O)PC.CC  +10 ± 1
CCC/C(CC)=C(\O)PC>>CCCC(CC)C(=O)PC  -10 ± 1